Easiest reactions found, calculated (gas phase, no zero-point energy; products apart; closed-shell steps only; from a machine-learned potential)

From CSC(C)(S)N(C)/C(C)=C\O
* CSC(C)([S-])[NH+](C)/C(C)=C\O, reaction energy 12.3 ± 0.8 kcal/mol, activation energy 27.5 ± 0.8 kcal/mol  ([1,3] hydrogen shift)
* C/N=C(\C)CO.CSC(C)=S, reaction energy -1.4 ± 0.8 kcal/mol, activation energy 39.2 ± 0.8 kcal/mol
* C=C(S)SC.CN/C(C)=C\O, reaction energy 16.8 ± 0.8 kcal/mol, activation energy 70.7 ± 0.8 kcal/mol

From CS/C=C\Cl
* [CH2-]/[S+]=C\CCl, reaction energy 31.0 ± 0.4 kcal/mol, activation energy 58.9 ± 0.4 kcal/mol  ([1,4] hydrogen shift)
* CS[C]CCl, reaction energy 41.7 ± 0.3 kcal/mol, activation energy 63.6 ± 0.3 kcal/mol  ([1,2] hydrogen shift)